Calculated reactions (gas phase, electronic energies; relative to separate molecules; from a machine-learned potential, ±0.8 kcal/mol)

reaction, barrier (kcal/mol)
C=P(C)(C)C.COCN=C=S -> C=P(C)(C)CCN=C=S.CO | 50